Lowest calculated barriers found (gas phase, no zero-point energy; products apart)

**CC(N)(O)C#CBr**
1. CC(=O)C#CBr.N; barrier 1.77 ± 0.02 eV, reaction energy 0.29 ± 0.02 eV
2. C#CBr.CC(N)=O; barrier 2.11 ± 0.02 eV, reaction energy -0.10 ± 0.02 eV
3. CC(O)=C=C(N)Br; barrier 2.21 ± 0.02 eV, reaction energy -0.45 ± 0.02 eV
4. C/C(N)=C(\O)[C]Br; barrier 2.23 ± 0.02 eV, reaction energy 0.41 ± 0.02 eV
5. CC(=N)C#CBr.O; barrier 2.38 ± 0.02 eV, reaction energy 0.36 ± 0.02 eV
6. CC(N)=C=C(O)Br; barrier 2.46 ± 0.02 eV, reaction energy -0.36 ± 0.02 eV
7. C.N=C(O)C#CBr; barrier 4.29 ± 0.02 eV, reaction energy 0.32 ± 0.02 eV

**COCO/C=C\C=[O+]\C(F)(F)F**
1. C[O+]1COC=CC1OC(F)(F)F; barrier 0.73 ± 0.04 eV, reaction energy 0.17 ± 0.04 eV

**C=C(C)C1=NC2CN2C1**
1. C=C(C)C1C=NCC=N1; barrier 1.75 ± 0.03 eV, reaction energy -0.36 ± 0.03 eV
2. C=C(C)C1=CNCC=N1; barrier 2.14 ± 0.03 eV, reaction energy -0.51 ± 0.03 eV
3. C=C(C)C1CN=CC=N1; barrier 2.32 ± 0.03 eV, reaction energy -0.29 ± 0.03 eV

**C=CCCC(C)C(=O)N=[N+]=[N-]**
1. C=CCCC(C)c1nnno1; barrier 0.80 ± 0.03 eV, reaction energy 0.57 ± 0.03 eV
2. C=CCCC(C)N=C=O.N#N; barrier 1.13 ± 0.03 eV, reaction energy -2.36 ± 0.03 eV
3. C[C@@H]1CC[C@H]2CN2C1=O.N#N; barrier 2.07 ± 0.09 eV, reaction energy -2.01 ± 0.03 eV
4. C=CCCC(C)=C=O.[N-]=[N+]=N; barrier 2.46 ± 0.03 eV, reaction energy 1.58 ± 0.03 eV
5. C=CCCC1CN(N=N)C1=O; barrier 3.64 ± 0.03 eV, reaction energy 0.71 ± 0.03 eV

**NCC1=COC1O**
1. NC/C(C=O)=C\O; barrier 0.77 ± 0.02 eV, reaction energy -1.46 ± 0.02 eV
2. NC/C(C=O)=C/O; barrier 1.22 ± 0.02 eV, reaction energy -1.37 ± 0.02 eV
3. C#CCN.O=CO; barrier 2.53 ± 0.02 eV, reaction energy -0.02 ± 0.02 eV

**C=C1NOC(O[SiH3])O1**
1. C=C(NOC=O)O[SiH3]; barrier 1.36 ± 0.02 eV, reaction energy -0.27 ± 0.02 eV
2. O=C1CN1.O=CO[SiH3]; barrier 1.47 ± 0.03 eV, reaction energy -0.66 ± 0.02 eV
3. O=CONC(=O)C[SiH3]; barrier 2.10 ± 0.03 eV, reaction energy -0.25 ± 0.02 eV